Calculated relative energies of isomers, kcal/mol (gas phase, no zero-point energy; best shapes found; machine-learned potential)

isomer,energy
C=C1S[C@H](CP)[C@@H]1O,0
OC=C=CC(S)CP,21 ± 1
C#C[C@@H](O)[C@H](S)CP,21 ± 1

isomer,energy
O=COC1=NOCC1,0
C=C/C(=N\O)OC=O,7 ± 1
C/C=C(\N=O)OC=O,21 ± 1

isomer,energy
C[SiH2]OC(C[SiH3])C(=N)C(C)C,0
C[SiH2]O/C(C[SiH3])=C(/N)C(C)C,3 ± 1
C[SiH2]O[C@@]1(C[SiH3])N[C@@H]1C(C)C,12 ± 1
C[SiH2]OC(C[SiH2-])C(=[NH2+])C(C)C,57 ± 2
C[SiH2]O/C(C[SiH3])=C(/[NH3+])[C-](C)C,75 ± 1

isomer,energy
C[C@@H](C=O)[C@@H](O)S,0
CC1[C@@H](O)S[C@@H]1O,5 ± 1
C[C@@H]1[C@H](S)O[C@@H]1O,10 ± 1

isomer,energy
C[Si](C)(Cl)Cc1ccc(N)cc1,0
C[Si](C)(Cl)CC1=CCC(=N)C=C1,27 ± 1
C=C1C=CC(N)([Si](C)(C)Cl)C=C1,32 ± 1
C[Si](C)(Cl)CC1=CCC(N)=C=C1,70 ± 1

isomer,energy
C=C/C=N/C(=O)C(=O)Cl,0
C=C/C=N\C(=O)C(=O)Cl,0
O=C(Cl)C(=O)N1[C@@H]2C[C@@H]21,41 ± 1